Calculated reaction energies (gas phase, electronic energies; reactants and products apart; closed-shell steps only; from a machine-learned potential, ±0.6 kcal/mol)

**C=C(C#CN)CC**

| product | reaction energy (kcal/mol) | kind |
|---|---|---|
| CCC(C)=C=C=N | 0 | [1,5] hydrogen shift |
| C=C(C=C=N)CC | -13 |  |

**BNC(=C)C.NC1=N[SiH2]1**

| product | reaction energy (kcal/mol) | kind |
|---|---|---|
| BN=C(C)C.N=C1N[SiH2]1 | 9 |  |
| BNC(C)(C)[SiH]1N=C1N | -25 | addition |